Calculated reactions, lowest barriers found (gas phase, no zero-point energy; reactants and products apart; closed-shell steps only)

Start: CC1(C)C(C)(C)C1(O)O

| product | barrier (kJ/mol) | reaction energy (kJ/mol) |
|---|---|---|
| CC1(C)C(=O)C1(C)C.O | 213 ± 2 | 82 ± 2 |
| CC(C)C(C)(C)C(=O)O | 252 ± 2 | -147 ± 2 |
| CC(C)=C(O)C(C)(C)O | 302 ± 8 | -27 ± 2 |
| C=C(C)C(O)=C(C)C.O | 404 ± 2 | 30 ± 2 |


Start: FC(F)(F)c1ccc(-c2cnn[nH]2)cc1

| product | barrier (kJ/mol) | reaction energy (kJ/mol) |
|---|---|---|
| FC(F)(F)c1ccc(-c2cn[nH]n2)cc1 | 204 ± 4 | -23 ± 4 |
| FC(F)(F)c1ccc(C2C=NN=N2)cc1 | 240 ± 4 | 115 ± 4 |


Start: C=C1C=C(S)O1.CN(CN)NO

| product | barrier (kJ/mol) | reaction energy (kJ/mol) |
|---|---|---|
| C=C1CC(S)(NCN(C)NO)O1 | 193 ± 4 | -127 ± 4 |